Computed reactions and their energies (gas phase, no zero-point energy; relative to separate molecules; closed-shell steps only; from a machine-learned potential, ±0.9 kcal/mol)

{
  "reactant": "C=CN(C)C.NN",
  "reactions_kcal_mol": [
    {
      "product": "CC(NN)N(C)C",
      "reaction_energy": -18.3,
      "type": "addition"
    },
    {
      "product": "CN(C)CCNN",
      "reaction_energy": -15.5,
      "type": "addition"
    }
  ]
}
{
  "reactant": "C#C/C=C/N(C)C.NN",
  "reactions_kcal_mol": [
    {
      "product": "C#CC(CN(C)C)NN",
      "reaction_energy": -10.1,
      "type": "addition"
    }
  ]
}
{
  "reactant": "CN(C)/C=C\\CF.NN",
  "reactions_kcal_mol": [
    {
      "product": "CN(C)CC(CF)NN",
      "reaction_energy": -17.9,
      "type": "addition"
    }
  ]
}
{
  "reactant": "CN(C)/C=C/C(=O)O.NN",
  "reactions_kcal_mol": [
    {
      "product": "CN(C)C(CC(=O)O)NN",
      "reaction_energy": -11.2,
      "type": "addition"
    }
  ]
}
{
  "reactant": "CN(C)/C=C/B(O)O.NN",
  "reactions_kcal_mol": [
    {
      "product": "CN(C)C(CB(O)O)NN",
      "reaction_energy": -16.0,
      "type": "addition"
    }
  ]
}
{
  "reactant": "CN(C)/C=C/c1cccs1.[N-]=[N+]=N",
  "reactions_kcal_mol": [
    {
      "product": "CN(C)C(Cc1cccs1)N=[N+]=[N-]",
      "reaction_energy": -13.4,
      "type": "addition"
    },
    {
      "product": "CN(C)/C=C/C1=CC(N=[N+]=[N-])CS1",
      "reaction_energy": -2.2,
      "type": "addition"
    },
    {
      "product": "CN(C)[C@H]1N=NN[C@@H]1c1cccs1",
      "reaction_energy": -18.6,
      "type": "[3+2] cycloaddition"
    },
    {
      "product": "CN(C)C(/C=C1/CC=CS1)N=[N+]=[N-]",
      "reaction_energy": 4.9,
      "type": "addition"
    },
    {
      "product": "CN(C)/C=C/C1=C[C@H]2N=NN[C@H]2S1",
      "reaction_energy": -8.8,
      "type": "[3+2] cycloaddition"
    },
    {
      "product": "CN(C)/C=C/[C@]12N=NN[C@H]1C=CS2",
      "reaction_energy": -0.8,
      "type": "[3+2] cycloaddition"
    },
    {
      "product": "CN(C)/C=C/C1=CCC(N=[N+]=[N-])S1",
      "reaction_energy": -1.7,
      "type": "addition"
    }
  ]
}